Computed reactions, easiest found (electronic energies, gas phase; reactants and products apart; closed-shell steps only; from a machine-learned potential)

{
  "reactant": "Br.CC(=O)OC(=O)CCCl",
  "reactions_ev": [
    {
      "product": "CC(O)(Br)OC(=O)CCCl",
      "barrier": 0.78,
      "reaction_energy": -0.31,
      "error": 0.03,
      "type": "addition"
    },
    {
      "product": "CC(=O)Br.O=C(O)CCCl",
      "barrier": 0.92,
      "reaction_energy": -0.18,
      "error": 0.03
    },
    {
      "product": "CC(=O)OC(O)(Br)CCCl",
      "barrier": 1.02,
      "reaction_energy": -0.3,
      "error": 0.03,
      "type": "addition"
    }
  ]
}

---

{
  "reactant": "Br.CN(C)CF",
  "reactions_ev": [
    {
      "product": "CN(C)C(F)Br.[H][H]",
      "barrier": 2.11,
      "reaction_energy": 0.76,
      "error": 0.02
    }
  ]
}

---

{
  "reactant": "C#CCC(=O)OC(C)=O.F",
  "reactions_ev": [
    {
      "product": "C#CCC(=O)O.CC(=O)F",
      "barrier": 0.63,
      "reaction_energy": -0.22,
      "error": 0.03
    },
    {
      "product": "C#CCC(=O)O[C]O.CF",
      "barrier": 4.88,
      "reaction_energy": 2.81,
      "error": 0.03
    }
  ]
}

---

{
  "reactant": "O=C(F)C(Cl)(Cl)C1CC1",
  "reactions_ev": [
    {
      "product": "Cl.O=C(F)C(Cl)=C1CC1",
      "barrier": 2.8,
      "reaction_energy": 0.85,
      "error": 0.09,
      "type": "loss of hydrogen chloride"
    },
    {
      "product": "C=CCC(Cl)(Cl)C(=O)F",
      "barrier": 3.02,
      "reaction_energy": -0.24,
      "error": 0.03
    },
    {
      "product": "C=C(C)C(Cl)(Cl)C(=O)F",
      "barrier": 3.27,
      "reaction_energy": -0.22,
      "error": 0.09
    },
    {
      "product": "C1=CC1.OC(F)=C(Cl)Cl",
      "barrier": 3.76,
      "reaction_energy": 3.21,
      "error": 0.03
    }
  ]
}

---

{
  "reactant": "O=C(O)CF.c1cc[nH]c1",
  "reactions_ev": [
    {
      "product": "C1=CCN=C1.O=C(O)CF",
      "barrier": 0.79,
      "reaction_energy": 0.64,
      "error": 0.03
    },
    {
      "product": "O=C(CF)OC1CC=CN1",
      "barrier": 1.28,
      "reaction_energy": 0.22,
      "error": 0.03,
      "type": "addition"
    },
    {
      "product": "OC(O)(CF)C1C=CN=C1",
      "barrier": 2.14,
      "reaction_energy": 0.62,
      "error": 0.03,
      "type": "addition"
    },
    {
      "product": "O/C(=C\\F)OC1CC=CN1",
      "barrier": 2.29,
      "reaction_energy": 1.33,
      "error": 0.03,
      "type": "addition"
    },
    {
      "product": "OC(O)(CF)n1cccc1",
      "barrier": 2.29,
      "reaction_energy": -0.1,
      "error": 0.03,
      "type": "addition"
    }
  ]
}

---

{
  "reactant": "CCC1CN=C1F",
  "reactions_ev": [
    {
      "product": "C=N/C(F)=C/CC",
      "barrier": 1.6,
      "reaction_energy": -0.03,
      "error": 0.02,
      "type": "ring opening"
    },
    {
      "product": "C=N/C(F)=C\\CC",
      "barrier": 1.81,
      "reaction_energy": -0.01,
      "error": 0.02,
      "type": "ring opening"
    },
    {
      "product": "C=C.FC1=CCN1",
      "barrier": 2.86,
      "reaction_energy": 1.79,
      "error": 0.02,
      "type": "loss of ethylene"
    },
    {
      "product": "CC[C@@]12CN1[C@H]2F",
      "barrier": 3.63,
      "reaction_energy": 1.06,
      "error": 0.09
    }
  ]
}

---

{
  "reactant": "[CH2+]/C=C/CC1CC1",
  "reactions_ev": [
    {
      "product": "C=CC[CH+]C1CC1",
      "barrier": 0.36,
      "reaction_energy": -0.26,
      "error": 0.01,
      "type": "[1,2] hydrogen shift"
    },
    {
      "product": "C=CCC[C+]1CC1",
      "barrier": 1.04,
      "reaction_energy": 0.93,
      "error": 0.01,
      "type": "[1,3] hydrogen shift"
    },
    {
      "product": "C=CCC/C=C/[CH2+]",
      "barrier": 1.97,
      "reaction_energy": -0.15,
      "error": 0.01
    },
    {
      "product": "[CH+](C1CC1)C1CC1",
      "barrier": 2.03,
      "reaction_energy": -0.52,
      "error": 0.01
    }
  ]
}

---

{
  "reactant": "C=CO.FCOC(F)(F)F",
  "reactions_ev": [
    {
      "product": "CC=O.F.[CH]OC(F)(F)F",
      "barrier": 2.79,
      "reaction_energy": 2.87,
      "error": 0.03,
      "type": "loss of hydrogen fluoride"
    },
    {
      "product": "C[C@@H](O)[C@@H](F)OC(F)(F)F",
      "barrier": 3.8,
      "reaction_energy": -1.2,
      "error": 0.03,
      "type": "addition"
    },
    {
      "product": "OC(F)CC(F)(F)OCF",
      "barrier": 4.16,
      "reaction_energy": -1.0,
      "error": 0.03
    }
  ]
}